Easiest computed reactions found for C1=C[C@H]([C@@H]2CO2)CC1, by partner (gas phase, electronic energies; relative to separate molecules; closed-shell steps only; machine-learned potential, ±3 kJ/mol)

- furan → C1=C[C@@H]2O[C@H]1[C@H]1[C@@H]2CC[C@H]1[C@@H]1CO1 (barrier 103 kJ/mol, reaction energy -43 kJ/mol)
- hydrogen chloride → Cl[C@H]1CCC[C@H]1[C@@H]1CO1 (barrier 141 kJ/mol, reaction energy -77 kJ/mol)
- hydrogen cyanide → N=C[C@H]1C=C([C@@H]2CO2)CC1 (barrier 163 kJ/mol, reaction energy -45 kJ/mol)
- methanethiol → CS[C@H]1CCC[C@H]1[C@@H]1CO1 (barrier 183 kJ/mol, reaction energy -88 kJ/mol)
- hydroxylamine → NO[C@H]1CC[C@@H]([C@@H]2CO2)C1 (barrier 197 kJ/mol, reaction energy -72 kJ/mol)
- dimethylamine → CN(C)[C@@H]1CCC[C@H]1[C@@H]1CO1 (barrier 198 kJ/mol, reaction energy -80 kJ/mol)